Isomers, calculated energies in kcal/mol (gas phase, electronic energies; best shapes found; ±0.6 kcal/mol)

C=C(S)O[SiH3] < O=C(S)C[SiH3] < OC(=S)C[SiH3] < O/C(S)=C\[SiH3]
0, 2, 3, 17

---

CC(=P)[SiH](C)CCC[SiH3] < C[Si@@H]1C[C@@H](C[SiH3])[C@]1(C)P < C[SiH2]CC(C[SiH3])C(C)=P
0, 3, 8

---

C=C/C(=N/O)C(C)=O < CC(=O)C1=[N+]([O-])CC1 < CC(=O)C1=CCN1O < C=C(O)C1=CCN1O < C/C(O)=C1\C=CN1O
0, 7, 22, 32, 33

---

O=C(F)CCC1N[SiH2]1 < F[C@H]1CC[C@H]2NO[Si@@H]12 < F[C@@]12CC[C@@H](NO1)[SiH2]2 < F[C@@]12CC[C@@H](N[OH+]1)[SiH-]2
0, 23, 48, 102

---

CC1=N[C@@H](C)C[C@@H]1C < C=C1N[C@@H](C)C[C@@H]1C < C=CCC(C)C(C)=N < C=C=NC(C)CCC
0, 8, 19, 30

---

CC/C(CC(C)(C)N)=N\C < C/C=C(\CC(C)(C)N)NC < CC/C(=C/C(C)(C)N)NC
0, 1, 2